Isomers, calculated energies in kcal/mol (gas phase, no zero-point energy; best shapes found; ±0.7 kcal/mol)

isomer,energy
CC[C@]1(C)C[C@H](F)OCO1,0
CC[C@]1(C)OCO[C@@H]1CF,11
CC[C@]1(C)OCO[C@H]1CF,12
CCC(C)(/C=C\F)OCO,23